Computed reactions, easiest found (gas phase, no zero-point energy; reactants and products apart)

S=NC1=CNCC1S

| product | barrier (kcal/mol) | reaction energy (kcal/mol) | kind |
|---|---|---|---|
| S/N=C1/[C@@H]2CN[C@H]1S2 | 35.7 ± 2.1 | +8.3 ± 2.1 |  |
| C1=C2[N-][SH+]SC2CN1 | 38.0 ± 2.1 | +17.8 ± 2.1 |  |
| S/N=C1/C=NCC1S | 47.4 ± 2.1 | -11.6 ± 2.1 |  |
| SN1SC2CNC=C21 | 47.6 ± 2.2 | +32.6 ± 2.1 |  |
| C1=C2NSSC2CN1 | 48.6 ± 2.1 | -12.2 ± 2.1 |  |
| C1NCC2SSN=C12 | 62.6 ± 2.1 | -20.9 ± 2.1 |  |

---

C[C@@]12O[C@@H](Cl)C[C@@H]1[C@H]2O

| product | barrier (kcal/mol) | reaction energy (kcal/mol) | kind |
|---|---|---|---|
| C[C@@]12OC=C[C@@H]1[C@H]2O.Cl | 41.1 ± 0.6 | +18.2 ± 0.6 | loss of hydrogen chloride |
| C[C@]1(CO)C=C[C@H](Cl)O1 | 62.1 ± 0.6 | -11.6 ± 0.6 |  |
| C[C@]1(C=O)CC[C@H](Cl)O1 | 69.9 ± 0.6 | -21.1 ± 0.6 |  |
| C=C1[C@H](O)[C@H]1C[C@@H](O)Cl | 82.2 ± 0.6 | +22.5 ± 0.6 |  |
| CC1=C(O)[C@H]1C[C@@H](O)Cl | 84.8 ± 0.6 | +27.0 ± 0.6 |  |

---

CC(=O)CC(=O)CC(=O)CCO

| product | barrier (kcal/mol) | reaction energy (kcal/mol) | kind |
|---|---|---|---|
| CC1(O)CC(=O)C=C(CCO)O1 | 31.0 ± 0.5 | -1.7 ± 0.5 |  |
| C=C(O)CC(=O)CC(C)=O.C=O | 42.5 ± 0.5 | +29.2 ± 0.5 | loss of formaldehyde |
| C=C(O)CC(=O)CCO.C=C=O | 55.9 ± 0.5 | +38.2 ± 0.5 | loss of ketene |
| CC(=O)C/C(O)=C\C(=O)CCO | 59.2 ± 0.5 | +1.9 ± 0.5 | [1,3] hydrogen shift |
| C=C(O)CC(C)=O.O=C=CCO | 59.2 ± 0.5 | +39.0 ± 0.5 |  |
| CC(=O)CC(=O)/C=C(\O)CCO | 63.2 ± 0.5 | -0.9 ± 0.5 | [1,3] hydrogen shift |

---

O=CCC(=O)c1ccc(F)cc1

| product | barrier (kcal/mol) | reaction energy (kcal/mol) | kind |
|---|---|---|---|
| C=C(O)c1ccc(F)cc1.[C-]#[O+] | 42.0 ± 0.8 | +9.4 ± 0.8 | loss of carbon monoxide |
| O=C/C=C(\O)c1ccc(F)cc1 | 56.5 ± 0.8 | -4.8 ± 0.8 | [1,3] hydrogen shift |
| O=C(/C=C/O)c1ccc(F)cc1 | 60.7 ± 0.8 | +3.1 ± 0.8 | [1,3] hydrogen shift |
| O=C1C[C@@H]2O[C@@H]3C=C1[C@H]2C=C3F | 65.4 ± 0.8 | +52.7 ± 0.9 |  |
| O=C1C=COC12C=CC(F)=CC2 | 73.5 ± 0.8 | +24.7 ± 0.9 |  |
| O=C(/C=C\O)c1ccc(F)cc1 | 78.4 ± 0.8 | -5.7 ± 0.8 |  |
| Fc1ccccc1.O=C=CC=O | 78.4 ± 0.9 | +23.2 ± 0.8 |  |

---

CC1(C)CSP1.CP/C=C1\CO1

| product | barrier (kcal/mol) | reaction energy (kcal/mol) | kind |
|---|---|---|---|
| C=C1O[PH]2(SCC2(C)C)C1PC | 26.7 ± 0.8 | -47.1 ± 0.8 |  |

---

C#C/C=C\CC.NC(=S)CCS

| product | barrier (kcal/mol) | reaction energy (kcal/mol) | kind |
|---|---|---|---|
| CC[C@@H]1C=C=C[C@](N)(CCS)S1 | 32.0 ± 0.8 | -2.0 ± 0.8 | [4+2] cycloaddition |
| CCCC=C=CSCCC(N)=S | 42.4 ± 0.8 | -21.6 ± 0.8 | addition |